Easiest reactions found, calculated (gas phase, no zero-point energy; relative to separate molecules; products apart, ions in contact; closed-shell steps only; machine-learned potential)

Reactant: CCC1C=CCC=C1Cl
Product: C=C.ClC1=CC=CCC1
Barrier: 59.2 ± 0.7 kcal/mol
Reaction energy: 27.3 ± 0.6 kcal/mol

Reactant: CCC1C=CCC=C1Cl
Product: C=C.ClC1=CCCC=C1
Barrier: 61.1 ± 0.6 kcal/mol
Reaction energy: 28.5 ± 0.6 kcal/mol

Reactant: CCC1C=CCC=C1Cl
Product: CC[C@H]1[C@H]2CC=C[C@@]12Cl
Barrier: 63.9 ± 0.6 kcal/mol
Reaction energy: 13.7 ± 0.6 kcal/mol

Reactant: CCC1C=CCC=C1Cl
Product: CC[C@H]1[C@H]2C=CC[C@@]12Cl
Barrier: 65.4 ± 0.6 kcal/mol
Reaction energy: 13.9 ± 0.6 kcal/mol

Reactant: CCC1C=CCC=C1Cl
Product: CCC1=C(Cl)[C@H]2C[C@H]2C1
Barrier: 68.8 ± 0.6 kcal/mol
Reaction energy: 10.5 ± 0.6 kcal/mol

Reactant: COCC(OC)(OC)ON
Product: CO.CO/C=C(\OC)ON
Barrier: 63.7 ± 0.8 kcal/mol
Reaction energy: 30.1 ± 0.7 kcal/mol

Reactant: COCC(OC)(OC)ON
Product: COCC(=O)OC.C[NH2+][O-]
Barrier: 68.2 ± 0.7 kcal/mol
Reaction energy: 11.3 ± 0.7 kcal/mol

Reactant: COCC(OC)(OC)ON
Product: C.COC1(ON)COCO1
Barrier: 104.0 ± 2.1 kcal/mol
Reaction energy: -7.0 ± 0.7 kcal/mol

Reactant: CCP(C)NC.CN1SC1=O
Product: CCP(C)(NC)=[N+](C)C([O-])=S
Barrier: 6.5 ± 0.8 kcal/mol
Reaction energy: -59.6 ± 0.8 kcal/mol

Reactant: CCP(C)NC.CN1SC1=O
Product: CCP(C)N(C)SC(=O)NC
Barrier: 20.9 ± 2.1 kcal/mol
Reaction energy: -48.0 ± 0.8 kcal/mol

Reactant: C=CC(CC)C(C)(C)C(=C)O
Product: CC[C@H]1[C@@H](C)CC(=O)C1(C)C
Barrier: 42.4 ± 0.5 kcal/mol
Reaction energy: -31.5 ± 0.5 kcal/mol

Reactant: C=CC(CC)C(C)(C)C(=C)O
Product: CCC1CCCC(=O)C1(C)C
Barrier: 45.6 ± 0.4 kcal/mol
Reaction energy: -32.7 ± 0.4 kcal/mol

Reactant: C=CC(CC)C(C)(C)C(=C)O
Product: C=C1O[C@H](C)[C@@H](CC)C1(C)C
Barrier: 54.2 ± 0.5 kcal/mol
Reaction energy: -16.8 ± 0.5 kcal/mol

Reactant: C=CC(CC)C(C)(C)C(=C)O
Product: C/C=C/CC.C=C(C)C(=C)O
Barrier: 57.6 ± 0.5 kcal/mol
Reaction energy: 16.8 ± 0.4 kcal/mol

Reactant: C=CC(CC)C(C)(C)C(=C)O
Product: C=C1OCCC(CC)C1(C)C
Barrier: 73.6 ± 0.4 kcal/mol
Reaction energy: -11.1 ± 0.5 kcal/mol

Reactant: C=CC(CC)C(C)(C)C(=C)O
Product: C=C=O.C=CC(CC)C(C)C
Barrier: 93.0 ± 0.5 kcal/mol
Reaction energy: 15.7 ± 0.4 kcal/mol

Reactant: C/C(S)=N/CO.C=CC(O)SP
Product: C[C@](S)(CC[C@@H](O)SP)/N=C/O
Barrier: 30.1 ± 0.8 kcal/mol
Reaction energy: -33.0 ± 0.8 kcal/mol

Reactant: C/C(S)=N/CO.C=CC(O)SP
Product: C[C@](S)(CC[C@H](O)SP)/N=C/O
Barrier: 31.9 ± 0.9 kcal/mol
Reaction energy: -30.9 ± 0.8 kcal/mol

Reactant: C/C(S)=N/CO.C=CC(O)SP
Product: C[C@](S)(CC[C@H](O)SP)/N=C\O
Barrier: 41.9 ± 0.8 kcal/mol
Reaction energy: -30.9 ± 0.8 kcal/mol

Reactant: C/C(S)=N/CO.C=CC(O)SP
Product: C=CC(O/C(C)=N\CO)SP.S
Barrier: 44.5 ± 0.8 kcal/mol
Reaction energy: 2.3 ± 0.8 kcal/mol

Reactant: CN1CC(C)(Br)C1
Product: Br.C=C1CN(C)C1
Barrier: 56.1 ± 0.5 kcal/mol
Reaction energy: 26.1 ± 0.5 kcal/mol

Reactant: CN1CC(C)(Br)C1
Product: CC1=C[NH+](C)C1.[Br-]
Barrier: 59.2 ± 0.5 kcal/mol
Reaction energy: 8.4 ± 0.5 kcal/mol

Reactant: CN1CC(C)(Br)C1
Product: C[C@H]1CN(C)[C@H]1Br
Barrier: 62.7 ± 0.5 kcal/mol
Reaction energy: -3.7 ± 0.5 kcal/mol

Reactant: CN1CC(C)(Br)C1
Product: C=C(Br)CN(C)C
Barrier: 103.8 ± 0.5 kcal/mol
Reaction energy: 2.2 ± 0.5 kcal/mol